Reactions found by calculation (gas phase, electronic energies; reactants and products apart; closed-shell steps only)

reactant: CCO[CH:3]([CH2:2]C=[CH2:1])[CH3:4]
product: C([CH3:1])=[CH2:2].CCO[CH:3]=[CH2:4]
bonds: broken C2–C3, C4–H5; formed C1–H5
barrier: 252 ± 2 kJ/mol
reaction energy: 89 ± 1 kJ/mol

reactant: C=CC[CH:1]([CH3:2])[O:3]CC
product: C=CC[CH:1]=[CH2:2].CC[OH:3]
bonds: broken C1–O3, C2–H4; formed O3–H4
barrier: 299 ± 1 kJ/mol
reaction energy: 81 ± 1 kJ/mol

reactant: CC(C[CH:2]=[CH2:1])OC[CH3:3]
product: CC1C[CH2:2][CH2:1][CH2:3]CO1
bonds: broken C3–H4; formed C1–C3, C2–H4
barrier: 415 ± 2 kJ/mol
reaction energy: -68 ± 1 kJ/mol

reactant: CCOC(C[CH:2]=[CH2:1])[CH3:3]
product: CCOC1C[CH2:2][CH2:1][CH2:3]1
bonds: broken C3–H4; formed C1–C3, C2–H4
barrier: 457 ± 1 kJ/mol
reaction energy: -62 ± 1 kJ/mol

reactant: CCOC(C)[CH2:3][CH:2]=[CH2:1]
product: CCOC(C)[CH3:3].[CH:1]#[CH:2]
bonds: broken C1–H4, C2–C3; formed C3–H4
barrier: 479 ± 2 kJ/mol
reaction energy: 156 ± 1 kJ/mol

* * *

reactant: COC(=S)[C:1](C)([OH:2])[Cl:3]
product: COC(=S)[C:1](C)=[O:2].[ClH:3]
bonds: broken C1–Cl3, O2–H4; formed Cl3–H4
barrier: 153 ± 2 kJ/mol
reaction energy: 52 ± 2 kJ/mol

reactant: CO[C:1](C(C)(Cl)[OH:3])=[S:2]
product: CO[C@@:1]1([SH:2])[C@@](C)(Cl)[O:3]1
bonds: broken O3–H4; formed C1–O3, S2–H4
barrier: 213 ± 2 kJ/mol
reaction energy: 117 ± 2 kJ/mol

reactant: CC(O)(Cl)C([O:2][CH3:1])=[S:3]
product: CC(O)(Cl)C(=[O:2])[S:3][CH3:1]
bonds: broken C1–O2; formed C1–S3
barrier: 215 ± 2 kJ/mol
reaction energy: -55 ± 2 kJ/mol

reactant: CC(O)(Cl)[C:3](=S)[O:2][CH3:1]
product: CC(O)(Cl)[CH:3]=S.[CH2:1]=[O:2]
bonds: broken C1–H4, O2–C3; formed C3–H4
barrier: 346 ± 2 kJ/mol
reaction energy: 113 ± 2 kJ/mol

reactant: COC(=S)[C:1](Cl)([CH3:2])[OH:3]
product: COC(=S)[C:1](Cl)=[CH2:2].[OH2:3]
bonds: broken C1–O3, C2–H4; formed O3–H4
barrier: 375 ± 2 kJ/mol
reaction energy: 87 ± 2 kJ/mol

reactant: COC(=S)[C:1](Cl)([CH3:2])[OH:3]
product: COC(=S)[C:1](Cl)=[O:3].[CH4:2]
bonds: broken C1–C2, O3–H4; formed C2–H4
barrier: 405 ± 2 kJ/mol
reaction energy: 64 ± 2 kJ/mol

* * *

reactant: CC[CH2:1]C/[N:2]=N/C(F)=[C:3]=C=O
product: CC[CH:1]1C[N:2]1/N=C(/F)[CH:3]=C=O
bonds: broken C1–H4; formed C1–N2, C3–H4
barrier: 192 ± 3 kJ/mol
reaction energy: -43 ± 3 kJ/mol

* * *

reactant: CN(C)/C(=N/[CH3:2])C(C(O)O)=[CH2:1]
product: CN(C)/C(N=[CH2:2])=C(\C(O)O)[CH3:1]
bonds: broken C2–H3; formed C1–H3
barrier: 171 ± 3 kJ/mol
reaction energy: 28 ± 3 kJ/mol

* * *

reactant: CC(C)(N)[CH:1](O)[CH2:2][OH:3]
product: CC(C)(N)[C:1](O)=[CH2:2].[OH2:3]
bonds: broken C1–H4, C2–O3; formed O3–H4
barrier: 319 ± 2 kJ/mol
reaction energy: 34 ± 2 kJ/mol

reactant: CC(C)(N)[CH:1]([OH:2])[CH2:3]O
product: CC(C)(N)/[CH:1]=[CH:3]/O.[OH2:2]
bonds: broken C1–O2, C3–H4; formed O2–H4
barrier: 325 ± 2 kJ/mol
reaction energy: 59 ± 2 kJ/mol

reactant: C[C:2](C(O)CO)([CH3:1])[NH2:3]
product: C[C:2](C(O)CO)=[CH2:1].[NH3:3]
bonds: broken C1–H4, C2–N3; formed N3–H4
barrier: 344 ± 2 kJ/mol
reaction energy: 79 ± 2 kJ/mol

reactant: CC(C)(N)C(O)[CH2:1][OH:2]
product: CC(C)(N)C(O)[CH:1]=[O:2].[H:3][H:4]
bonds: broken C1–H3, O2–H4; formed H3–H4
barrier: 385 ± 2 kJ/mol
reaction energy: 107 ± 2 kJ/mol

reactant: C[C:1](C)(N)[CH:2](CO)[OH:3]
product: C[CH:1](C)N.OC[CH:2]=[O:3]
bonds: broken C1–C2, O3–H4; formed C1–H4
barrier: 398 ± 3 kJ/mol
reaction energy: 78 ± 2 kJ/mol

reactant: CC(C)(N)[CH:1](O)[CH2:2][OH:3]
product: CC(C)(N)[CH2:1]O.[CH2:2]=[O:3]
bonds: broken C1–C2, O3–H4; formed C1–H4
barrier: 452 ± 2 kJ/mol
reaction energy: 101 ± 2 kJ/mol

* * *

reactant: CC(N)[C:1]#[C:2]O.N[CH2:3]C(F)=[C:4]=O
product: CC(N)/[C:1](=[CH:2]\O)[C:4](=O)/C(F)=[CH:3]/N
bonds: broken C3–H5; formed C1–C4, C2–H5
barrier: 141 ± 4 kJ/mol
reaction energy: -345 ± 4 kJ/mol